Calculated barriers (electronic energies, gas phase; ±3 kJ/mol)

reaction, barrier (kJ/mol)
C#C[C@]1(C)S[C@H]1C(=O)SCN>>C#CC(=C)S/C=C(\O)SCN  210
C#C[C@]1(C)S[C@H]1C(=O)SCN>>CC1=C=CSC1C(=O)SCN  235
CC[C@]1(CO)N[C@H]1C>>C[CH-]/[NH+]=C(/CC)CO  198